Easiest reactions found, calculated (electronic energies, gas phase; products apart; closed-shell steps only; ±2 kJ/mol)

reaction, reaction energy, barrier (kJ/mol)
CSN1CSC(C)C1>>C=S.CC1CNCS1  73  233
CSN1CSC(C)C1>>C=CCN(CS)SC  85  296
CSN1CSC(C)C1>>C/C=C/N(CS)SC  56  307